Calculated reaction path (electronic energies, gas phase; from a machine-learned potential, ±0.6 kcal/mol)

CCC(=O)C(C)C#CO → CC[C@@]1(O)C(=C=O)[C@@H]1C

19
reactant, positions in Å
C 1.72 -1.15 -1.34
C 1.46 0.29 -0.93
C -0.02 0.60 -0.95
O -0.66 0.53 -1.97
C -0.68 0.99 0.37
C -2.16 1.28 0.21
C -0.42 -0.06 1.36
C -0.24 -0.97 2.13
O 0.02 -1.89 3.03
H 2.79 -1.35 -1.38
H 1.28 -1.84 -0.62
H 1.29 -1.35 -2.32
H 1.93 0.97 -1.65
H 1.88 0.50 0.05
H -0.15 1.90 0.71
H -2.58 1.61 1.16
H -2.32 2.06 -0.54
H -2.69 0.39 -0.12
H -0.54 -2.66 2.87

19
transition state, 31 kcal/mol above the reactant
C 2.07 -1.24 -0.51
C 1.42 0.13 -0.66
C -0.07 0.11 -0.41
O -0.78 -0.80 -0.94
C -0.65 1.20 0.45
C -2.10 1.57 0.23
C -0.39 0.18 1.52
C -0.64 -1.04 1.51
O -0.83 -2.17 1.02
H 3.12 -1.19 -0.79
H 2.00 -1.58 0.52
H 1.58 -1.97 -1.15
H 1.54 0.49 -1.68
H 1.89 0.86 0.00
H 0.00 2.07 0.52
H -2.50 2.09 1.10
H -2.19 2.22 -0.64
H -2.69 0.67 0.06
H -0.84 -1.77 -0.10

19
product, -4 kcal/mol relative to the reactant
C 2.14 -1.15 -0.76
C 1.43 0.19 -0.66
C -0.02 0.04 -0.27
O -0.82 -0.60 -1.22
C -0.71 1.10 0.52
C -2.16 1.42 0.29
C -0.31 -0.18 1.19
C -0.76 -1.09 1.99
O -1.07 -1.91 2.76
H 3.19 -1.01 -1.02
H 2.10 -1.67 0.19
H 1.70 -1.79 -1.53
H 1.46 0.72 -1.62
H 1.92 0.82 0.08
H -0.09 1.95 0.79
H -2.62 1.79 1.20
H -2.26 2.18 -0.49
H -2.70 0.53 -0.03
H -0.49 -1.50 -1.33

Changing bonds at start, saddle and product (Å; atoms numbered as listed): O9-H19 0.96, 1.19, 4.15; C3-C7 2.44, 1.96, 1.50; O4-H19 5.79, 1.28, 0.96


COC/C=C(\C)C(N)F → COC/C=C(\C)C=N.F (loss of hydrogen fluoride)

21
reactant, positions in Å
C -0.47 3.61 -0.94
O -0.12 2.60 -0.03
C -0.50 1.33 -0.51
C -0.14 0.32 0.54
C 0.07 -0.98 0.34
C -0.02 -1.67 -0.99
C 0.37 -1.85 1.52
N 1.55 -2.62 1.34
F -0.75 -2.70 1.72
H 0.04 3.47 -1.90
H -0.16 4.56 -0.51
H -1.55 3.63 -1.12
H 0.01 1.12 -1.45
H -1.58 1.32 -0.71
H -0.08 0.72 1.55
H -0.72 -2.50 -0.94
H -0.35 -0.99 -1.78
H 0.96 -2.07 -1.28
H 0.45 -1.26 2.43
H 1.74 -3.19 2.16
H 1.48 -3.22 0.54

21
transition state, 39 kcal/mol above the reactant
C -0.95 3.56 -0.93
O -0.31 2.61 -0.11
C -0.54 1.30 -0.57
C 0.01 0.35 0.44
C 0.48 -0.89 0.21
C 0.59 -1.54 -1.13
C 0.80 -1.65 1.39
N 1.20 -2.89 1.35
F -0.62 -2.51 2.87
H -0.61 3.49 -1.97
H -0.71 4.54 -0.54
H -2.04 3.42 -0.91
H -0.10 1.15 -1.56
H -1.62 1.12 -0.66
H -0.05 0.70 1.46
H -0.15 -2.33 -1.24
H 0.45 -0.84 -1.94
H 1.58 -1.99 -1.27
H 0.78 -1.18 2.36
H 0.92 -3.35 2.22
H 1.13 -3.40 0.49

21
product, -1 kcal/mol relative to the reactant
C -0.68 3.71 -1.12
O -0.29 2.71 -0.21
C -0.58 1.42 -0.70
C -0.22 0.44 0.36
C 0.17 -0.83 0.18
C 0.33 -1.51 -1.14
C 0.44 -1.62 1.39
N 0.78 -2.85 1.44
F 1.22 -4.06 3.73
H -0.18 3.59 -2.08
H -0.40 4.67 -0.69
H -1.76 3.69 -1.28
H -0.03 1.24 -1.63
H -1.65 1.34 -0.93
H -0.31 0.82 1.37
H -0.39 -2.32 -1.26
H 0.19 -0.82 -1.97
H 1.33 -1.94 -1.23
H 0.33 -1.10 2.34
H 1.07 -3.66 2.88
H 0.86 -3.27 0.51

Changing bonds at start, saddle and product (Å; atoms numbered as listed): C7-F9 1.42, 2.22, 3.47; N8-H20 1.01, 1.03, 1.68; F9-H20 2.58, 1.86, 0.95


C=C(ON)C(C)C(C)C → C#CC(C)C(C)C.[NH3+][O-]

24
reactant, positions in Å
C -1.22 -0.41 2.12
C -0.87 0.17 0.97
O -1.73 0.78 0.08
N -3.09 0.74 0.52
C 0.54 0.27 0.45
C 0.99 1.74 0.47
C 0.68 -0.37 -0.95
C 2.13 -0.35 -1.41
C 0.16 -1.80 -0.95
H -2.24 -0.43 2.45
H -0.45 -0.85 2.72
H -3.57 0.30 -0.26
H -3.36 1.72 0.50
H 1.16 -0.30 1.14
H 0.80 2.18 1.44
H 0.45 2.32 -0.28
H 2.06 1.82 0.26
H 0.08 0.22 -1.64
H 2.51 0.67 -1.56
H 2.23 -0.87 -2.36
H 2.77 -0.85 -0.68
H 0.72 -2.41 -0.25
H -0.89 -1.84 -0.67
H 0.26 -2.24 -1.94

24
transition state, 60 kcal/mol above the reactant
C -1.34 -0.37 2.13
C -0.57 -0.01 1.22
O -1.77 0.86 -0.18
N -2.95 0.71 0.45
C 0.71 0.23 0.52
C 1.03 1.72 0.51
C 0.75 -0.39 -0.89
C 2.16 -0.33 -1.47
C 0.26 -1.83 -0.88
H -2.62 0.16 1.42
H -1.39 -0.86 3.08
H -3.59 0.13 -0.08
H -3.39 1.60 0.67
H 1.46 -0.29 1.12
H 0.97 2.13 1.52
H 0.33 2.25 -0.12
H 2.04 1.90 0.15
H 0.08 0.20 -1.52
H 2.52 0.69 -1.58
H 2.19 -0.80 -2.45
H 2.86 -0.87 -0.82
H 0.87 -2.44 -0.22
H -0.77 -1.90 -0.53
H 0.31 -2.26 -1.88

24
product, 48 kcal/mol relative to the reactant
C -1.47 -0.43 2.21
C -0.46 -0.25 1.57
O -1.67 1.72 -1.19
N -2.67 1.37 -0.31
C 0.77 -0.02 0.81
C 1.07 1.49 0.77
C 0.68 -0.64 -0.60
C 1.96 -0.40 -1.39
C 0.39 -2.13 -0.52
H -2.31 0.83 0.49
H -2.33 -0.62 2.81
H -3.39 0.80 -0.77
H -3.14 2.20 0.07
H 1.58 -0.53 1.35
H 1.03 1.90 1.78
H 0.34 1.99 0.14
H 2.07 1.67 0.37
H -0.15 -0.13 -1.11
H 2.13 0.66 -1.58
H 1.91 -0.91 -2.35
H 2.83 -0.79 -0.85
H 1.20 -2.66 -0.02
H -0.53 -2.34 0.02
H 0.30 -2.55 -1.52

Bond lengths, start to saddle to product (Å; atoms in order): C1-H10 1.08, 1.56, 2.29; C2-O3 1.37, 2.04, 3.60; N4-H10 2.41, 1.16, 1.03